Loss of propene: 8 computed examples (gas phase, electronic energies; products apart; closed-shell steps only; ±0.5 kcal/mol)

reaction energy, barrier in kcal/mol
CCCBOC | BOC.C=CC | +33 | 45
CCC=C=C(CC)C(C)C | C=CC.CCC#CCCC | +25 | 59
CC(C)OC(N)(O)CN | C=CC.NCC(N)(O)O | +16 | 69
C=CCC(=C)/C(C)=C/N | C#C/C(C)=C/N.C=CC | +36 | 72
CC(C)C(=S)C(=N)O | C=CC.NC(O)=C=S | +52 | 75
CC(C)C(F)=C=O | C=CC.OC#CF | +65 | 78
C=C(C)C(N)(CC)CF | C=CC.CCC(=N)CF | +19 | 102
CC(C)C#CN | C#CN.C=CC | +27 | 106